Easiest reactions found, calculated (gas phase, electronic energies)

CC1(C)CCOC(N)C1=S

| product | reaction energy (kcal/mol) | barrier (kcal/mol) | kind |
|---|---|---|---|
| CC(C)(CC=O)/C(S)=C/N | 2.5 ± 0.7 | 46.2 ± 0.7 |  |
| CC(C)(CC=O)/C(S)=C\N | 7.2 ± 0.7 | 50.9 ± 0.7 |  |
| CC(C)(CCO)C(=S)C=N | 13.1 ± 0.7 | 57.7 ± 0.7 |  |
| CC1(C)CCOC(N)=C1S | -8.7 ± 0.7 | 62.5 ± 0.7 | [1,3] hydrogen shift |
| CC1(C)CCO[C@@H]2N[C@@]21S | 14.6 ± 0.7 | 68.4 ± 2.1 |  |